Calculated relative energies of isomers, kcal/mol (electronic energies, gas phase; best shapes found; machine-learned potential)

C/C=C(\S)C(=O)F  0
C/C=C(/S)C(=O)F  5 ± 1
C=C/C(S)=C(\O)F  25 ± 1
OC1(F)CC=C1S  28 ± 1
C/C=C1/SC1(O)F  33 ± 1

---

S=C1CO[C@@H](Cl)[C@@H]1Cl  0
S=C(Cl)CO/C=C/Cl  22 ± 1
S=C1COC1C(Cl)Cl  24 ± 1
ClC(Cl)[C@@]12OC[C@@H]1S2  28 ± 1
ClC(Cl)[C@@H]1O[C@]12CS2  31 ± 1
ClC(Cl)[C@@H]1S[C@@]12CO2  31 ± 1
[S-][C@@H]1C=[O+][C@H]1C(Cl)Cl  72 ± 2

---

CC1=CN(C)[C@@H](C)[C@@H]1N  0
CCC(=N)C(C)/C=N/C  5 ± 1
C/C=C(/N)C(C)/C=N/C  9 ± 1
C/C=C1/N[C@@H](NC)[C@@H]1C  18 ± 1
C=N[C@@H]1[C@H](C)[C@]1(N)CC  20 ± 1
C=C[C@]1(N)[C@H](C)[C@@H]1NC  25 ± 1

---

CC(=O)NC(=S)C(C)C  0
CC(=N)SC(=O)C(C)C  10 ± 1
CC(=N)OC(=S)C(C)C  20 ± 1
CC(=N)OC(S)=C(C)C  26 ± 1
CC(C)=C1OC(C)NS1  29 ± 1
CC(=[NH2+])OC([S-])=C(C)C  36 ± 1

---

C[PH]#[N+]/C=C(\[O-])F  0
C/P=[NH+]/C=C(\[O-])F  5 ± 1
C/P=N/C=C(\O)F  12 ± 1
CP1N=CC1(O)F  18 ± 1

---

O=C(CS)C1=CCO1  0
C=COC(=C=O)CS  8 ± 1
SCC1=C2OCC2O1  58 ± 1